Reactions found by calculation (gas phase, electronic energies; relative to the pair in contact; products in contact; machine-learned potential, ±0.8 kcal/mol)

N#Cc1cc[c:2](CC([O-])=[NH:1])cc1.O[OH:3] → N#C[C-]1C=C[C:2](CC(=O)[NH2:1])([O:3]O)C=C1 (addition): broken H4-O3; formed N1-H4, C2-O3; barrier 21.5 kcal/mol, ΔE = 16.9 kcal/mol

C[C:1](=O)OCN=C=S.[O-][N+]([O-])=[CH2:2] → C[C:1]([O-])(OCN=C=S)[CH2:2][N+](=O)[O-] (addition): formed C1-C2; barrier 14.8 kcal/mol, ΔE = -0.9 kcal/mol

O=C(OCN=C=S)[CH3:1].[O-][N+]([O-])=[CH2:2] → O=[N+]([O-])[CH3:2].[O-]C(OCN=C=S)=[CH2:1] (hydrogen transfer between molecules): broken C1-H3; formed H3-C2; barrier 23.2 kcal/mol, ΔE = 8.9 kcal/mol

C=[N+]([O-])[O-:3].CC(=O)O[CH2:1][N:2]=C=S → C=[N+]([O-])[O:3][CH2:1]OC(C)=O.[S-]C#[N:2] (substitution at carbon): broken C1-N2; formed C1-O3; barrier 24.3 kcal/mol, ΔE = -12.2 kcal/mol